Computed reactant, transition state and product (gas phase, no zero-point energy; from a machine-learned potential, ±2 kJ/mol)

C[C@@H]1[C@H](F)[C@H]1CO → C/C=C\C(F)CO

16
reactant, positions in Å
C 0.92 1.99 -0.36
C 0.70 0.51 -0.48
C -0.57 -0.02 -1.05
F -1.51 0.90 -1.43
C -0.33 -0.18 0.41
C -0.07 -1.55 0.96
O -1.23 -2.36 1.02
H 1.31 2.39 -1.30
H 1.64 2.21 0.43
H -0.01 2.50 -0.14
H 1.58 -0.08 -0.71
H -0.58 -0.89 -1.69
H -0.90 0.50 1.03
H 0.40 -1.47 1.95
H 0.62 -2.08 0.32
H -1.88 -1.91 1.56

16
transition state, 228 kJ/mol above the reactant
C 0.98 2.06 -0.73
C 0.91 0.65 -1.16
C 0.11 -0.34 -0.56
F -1.69 -0.10 -0.86
C 0.01 -0.33 0.83
C -0.64 -1.46 1.54
O -1.41 -2.25 0.69
H 0.45 2.68 -1.46
H 2.02 2.41 -0.71
H 0.51 2.24 0.24
H 1.41 0.39 -2.09
H 0.07 -1.30 -1.05
H 0.33 0.54 1.39
H -1.24 -1.02 2.35
H 0.11 -2.09 2.02
H -1.84 -1.63 0.07

16
product, -41 kJ/mol relative to the reactant
C 1.23 1.99 -0.78
C 1.10 0.56 -1.18
C 0.35 -0.37 -0.58
F -1.70 0.48 0.25
C -0.48 -0.13 0.63
C -0.86 -1.41 1.36
O -1.55 -2.30 0.52
H 0.74 2.63 -1.52
H 2.27 2.29 -0.73
H 0.76 2.20 0.19
H 1.65 0.27 -2.07
H 0.31 -1.37 -1.00
H 0.00 0.55 1.33
H -1.46 -1.15 2.24
H 0.05 -1.91 1.69
H -2.32 -1.84 0.18

Changing bonds at start, saddle and product (Å; atoms numbered as listed): C2–C5 1.52, 2.39, 2.50; C3–F4 1.37, 1.84, 2.37; F4–C5 2.44, 2.41, 1.41